Calculated relative energies of isomers, kcal/mol (gas phase, no zero-point energy; best shapes found; from a machine-learned potential, ±0.6 kcal/mol)

| isomer | energy |
|---|---|
| COC(=O)c1cccs1 | 0.0 |
| COC(=O)C=C=CC=S | 48.7 |
| C=C=CC(=S)C(=O)OC | 52.3 |
| COC1=C2SC=CC2O1 | 72.1 |

| isomer | energy |
|---|---|
| CSc1ccc(CC#N)s1 | 0.0 |
| CSc1cc2c(s1)C[C]N2 | 41.8 |
| CSC=C=CC(=S)CC#N | 44.4 |

| isomer | energy |
|---|---|
| O=Cc1ccc(CO)s1 | 0.0 |
| O=CC1=CCC2(CO2)S1 | 31.0 |
| O=C[C@@H]1C=C[C@]2(CO2)S1 | 35.8 |
| O=CC(=S)C=C=CCO | 47.9 |
| O=CC=C=CC(=S)CO | 48.4 |
| C=c1cc/c(=C\[O-])[s+]1O | 49.0 |

| isomer | energy |
|---|---|
| CC(=O)Nc1cccs1 | 0.0 |
| C/C(O)=N/c1cccs1 | 10.0 |
| C/C(O)=N\c1cccs1 | 10.0 |
| CC(=O)/N=C1/C=CCS1 | 10.1 |
| CC(=O)/N=C1/CC=CS1 | 14.3 |
| C=C(O)Nc1cccs1 | 25.1 |
| C/C([O-])=N/c1ccc[sH+]1 | 61.3 |

| isomer | energy |
|---|---|
| CC(Cl)c1c[nH]cn1 | 0.0 |
| CC(Cl)C1=NC=NC1 | 16.2 |
| CC(Cl)C1=NCN=C1 | 16.2 |
| [C-]#[N+]/C(=C\N)C(C)Cl | 36.4 |

| isomer | energy |
|---|---|
| CC(=O)C1=CCC(=O)S1 | 0.0 |
| CC(=O)c1ccc(O)s1 | 1.1 |
| CC(=O)/C(S)=C/C=C=O | 23.1 |
| CC(=O)C=C=CC(O)=S | 35.3 |
| O=C1C[C@@]12C=C[C@@H](O)S2 | 50.0 |